Calculated reaction path (gas phase, no zero-point energy; ±0.9 kcal/mol)

CSCC(=O)C(O)S(C)(=O)=O → CS(=O)O.CSCC(=O)C=O

21
reactant, positions in Å
C -0.862 -0.797 1.304
O -0.587 0.069 2.359
C 0.299 -0.997 0.333
O 0.343 -2.000 -0.339
C 1.306 0.115 0.252
S -2.302 -0.086 0.426
C -2.304 -0.775 -1.194
O -1.966 1.313 0.337
O -3.495 -0.495 1.096
S 2.420 -0.145 -1.136
C 3.348 1.389 -0.967
H -1.170 -1.766 1.692
H -0.783 0.969 2.062
H 0.767 1.060 0.146
H 1.849 0.159 1.200
H -3.222 -0.403 -1.647
H -2.327 -1.858 -1.116
H -1.433 -0.438 -1.746
H 3.869 1.428 -0.012
H 4.083 1.400 -1.768
H 2.697 2.253 -1.072

21
transition state, 25.8 kcal/mol above the reactant
C -0.678 -0.707 1.600
O -0.585 0.392 2.243
C 0.324 -1.019 0.485
O 0.211 -2.023 -0.179
C 1.393 0.018 0.289
S -2.412 -0.306 0.446
C -2.360 -0.395 -1.320
O -2.224 1.207 0.686
O -3.659 -0.844 0.917
S 2.467 -0.399 -1.089
C 3.533 1.050 -0.969
H -1.050 -1.616 2.090
H -1.496 1.182 1.471
H 0.903 0.984 0.136
H 1.953 0.111 1.222
H -3.180 0.217 -1.688
H -2.496 -1.439 -1.587
H -1.399 -0.026 -1.670
H 4.013 1.096 0.007
H 4.298 0.946 -1.733
H 2.973 1.965 -1.148

21
product, 12.8 kcal/mol relative to the reactant
C -0.210 -1.172 2.583
O -0.641 -0.069 2.823
C 0.710 -1.474 1.404
O 0.859 -2.632 1.097
C 1.371 -0.311 0.723
S -2.099 -0.168 -0.172
C -1.867 0.411 -1.842
O -1.669 1.284 0.461
O -3.532 -0.368 0.002
S 1.903 -0.754 -0.939
C 2.464 0.886 -1.427
H -0.479 -2.058 3.177
H -1.453 1.129 1.393
H 0.689 0.537 0.697
H 2.230 -0.020 1.336
H -2.473 1.306 -1.964
H -2.214 -0.383 -2.498
H -0.812 0.608 -2.008
H 3.285 1.221 -0.797
H 2.818 0.808 -2.453
H 1.650 1.607 -1.386

Changing bonds at start, saddle and product (Å; atoms numbered as listed): C1-S6 1.83, 2.12, 3.49; O2-H13 0.97, 1.43, 2.03; O8-H13 2.12, 1.07, 0.97


O=CCC(=O)C(O)c1ccc(F)cc1 → O=C1C[C@H](O)[C@@H]2C=C(F)C=CC2=C1O

23
reactant, positions in Å
C 0.098 -1.457 0.584
O -0.092 -2.759 0.104
C 1.597 -1.163 0.654
O 2.388 -2.056 0.449
C 2.070 0.241 0.947
C -0.607 -0.443 -0.287
C -1.294 0.623 0.286
C -1.897 1.591 -0.513
C -1.801 1.461 -1.885
F -2.382 2.386 -2.664
C -1.134 0.407 -2.486
C -0.535 -0.548 -1.675
C 1.629 0.815 2.270
O 0.865 0.286 3.037
H -0.273 -1.357 1.610
H 0.781 -3.174 0.109
H 1.700 0.918 0.171
H 3.160 0.257 0.904
H -1.369 0.695 1.363
H -2.444 2.419 -0.088
H -1.098 0.342 -3.563
H -0.025 -1.393 -2.116
H 2.071 1.800 2.504

23
transition state, 56.5 kcal/mol above the reactant
C 0.119 -1.425 0.514
O -0.608 -2.447 1.081
C 1.501 -1.698 0.339
O 1.984 -2.806 0.614
C 2.472 -0.544 0.008
C -0.634 -0.363 -0.108
C -1.947 -0.099 0.346
C -2.647 0.998 -0.104
C -2.045 1.860 -1.022
F -2.737 2.934 -1.441
C -0.796 1.618 -1.532
C -0.090 0.490 -1.086
C 1.961 0.742 0.560
O 1.338 0.691 1.663
H 0.838 -0.271 1.627
H 0.039 -3.158 1.206
H 2.709 -0.466 -1.051
H 3.393 -0.805 0.542
H -2.390 -0.770 1.069
H -3.646 1.212 0.246
H -0.390 2.268 -2.293
H 0.801 0.212 -1.625
H 2.188 1.723 0.161

23
product, 5.2 kcal/mol relative to the reactant
C 0.069 -1.606 0.468
O -0.571 -2.630 1.071
C 1.533 -1.739 0.411
O 2.046 -2.742 0.883
C 2.315 -0.629 -0.234
C -0.593 -0.530 -0.029
C -2.028 -0.415 0.110
C -2.646 0.760 -0.132
C -1.862 1.915 -0.517
F -2.547 3.068 -0.596
C -0.556 1.873 -0.772
C 0.177 0.563 -0.747
C 1.585 0.708 -0.161
O 1.560 1.220 1.158
H 0.905 0.728 1.662
H 0.133 -3.253 1.319
H 2.459 -0.902 -1.284
H 3.294 -0.571 0.238
H -2.579 -1.274 0.463
H -3.711 0.883 -0.004
H -0.021 2.769 -1.054
H 0.311 0.248 -1.794
H 2.135 1.448 -0.743

Changing bonds at start, saddle and product (Å; atoms numbered as listed): C1-H15 1.10, 1.76, 2.75; C12-C13 4.70, 2.64, 1.53; O14-H15 2.46, 1.09, 0.96


COC[C@H]1[SiH2]C[C@H]1[C@@H](C)Cl → CO/C=C/[SiH2]CCC(C)Cl

25
reactant, positions in Å
C 2.427 2.632 -0.048
O 1.111 2.238 0.269
C 0.990 0.831 0.329
C -0.452 0.541 0.669
Si -1.828 1.163 -0.452
C -2.538 -0.471 0.144
C -1.094 -0.899 0.565
C -0.410 -1.804 -0.454
C 0.918 -2.359 0.027
Cl -1.467 -3.225 -0.809
H 3.136 2.291 0.713
H 2.440 3.717 -0.089
H 2.735 2.230 -1.018
H 1.690 0.436 1.078
H 1.267 0.403 -0.643
H -0.649 0.908 1.679
H -2.529 2.424 -0.141
H -1.441 1.164 -1.881
H -3.156 -0.330 1.030
H -3.047 -1.161 -0.521
H -1.077 -1.428 1.521
H -0.303 -1.297 -1.414
H 1.338 -3.035 -0.714
H 0.769 -2.912 0.953
H 1.633 -1.563 0.212

25
transition state, 59.6 kcal/mol above the reactant
C 2.917 2.425 0.642
O 1.526 2.614 0.764
C 0.823 1.459 0.356
C -0.632 1.628 0.609
Si -1.962 1.039 -0.529
C -2.539 -0.659 0.040
C -1.291 -1.391 0.381
C -0.538 -2.130 -0.636
C 0.904 -2.409 -0.278
Cl -1.385 -3.761 -0.897
H 3.258 1.598 1.274
H 3.400 3.344 0.962
H 3.199 2.211 -0.394
H 1.199 0.593 0.927
H 1.022 1.249 -0.704
H -0.863 2.108 1.555
H -3.085 2.001 -0.593
H -1.362 0.893 -1.874
H -3.187 -0.555 0.911
H -3.103 -1.167 -0.746
H -1.001 -1.517 1.416
H -0.626 -1.665 -1.616
H 1.377 -3.033 -1.032
H 0.963 -2.916 0.683
H 1.449 -1.466 -0.211

25
product, -10.0 kcal/mol relative to the reactant
C 2.645 3.303 -0.211
O 1.338 3.238 0.337
C 0.531 2.323 -0.249
C -0.665 1.990 0.250
Si -1.760 0.765 -0.583
C -2.095 -0.696 0.543
C -0.866 -1.516 0.936
C -0.269 -2.339 -0.192
C 1.006 -3.043 0.214
Cl -1.471 -3.571 -0.733
H 3.192 2.379 -0.019
H 3.146 4.129 0.282
H 2.609 3.491 -1.285
H -0.074 -0.856 1.305
H 0.918 1.890 -1.169
H -0.961 2.476 1.176
H -3.058 1.373 -0.949
H -1.075 0.346 -1.830
H -2.553 -0.283 1.446
H -2.847 -1.349 0.096
H -1.110 -2.201 1.752
H -0.102 -1.723 -1.074
H 1.384 -3.667 -0.592
H 0.834 -3.668 1.089
H 1.763 -2.298 0.466

Bond lengths, start to saddle to product (Å; atoms in order): C3-H14 1.10, 1.10, 3.59; C4-C7 1.58, 3.10, 3.58; C7-H14 3.13, 3.23, 1.09